Lowest calculated barriers found (gas phase, electronic energies; relative to separate molecules; ±2 kJ/mol)

Reactions of C=CCC=O.CNC
- C=CCC(O)N(C)C: barrier 91 kJ/mol, ΔE = -66 kJ/mol